Calculated reactions, lowest barriers found (electronic energies, gas phase; products apart; closed-shell steps only)

BC(=O)C(F)=C(C)C
  CC(C)=C([BH2-]F)C#[O+]   Ea = 32.8 ± 0.6 kcal/mol, ΔE = -27.2 ± 0.6 kcal/mol
  C[C@H]1C[C@@]1(F)C1=[O+][BH2-]1   Ea = 67.5 ± 2.1 kcal/mol, ΔE = 10.6 ± 0.6 kcal/mol

* * *

CO/C(C)=C/C(C)[SiH2]C
  C/C=C/C(C)OC.C=[SiH2]   Ea = 65.0 ± 0.6 kcal/mol, ΔE = 54.4 ± 0.6 kcal/mol
  C=C(/C=C/C)OC.C[SiH3]   Ea = 66.0 ± 0.6 kcal/mol, ΔE = 26.1 ± 0.6 kcal/mol
  C/[O+]=C(\C)CC(C)[SiH-]C   Ea = 68.2 ± 2.1 kcal/mol, ΔE = 57.0 ± 2.1 kcal/mol  ([1,3] hydrogen shift)
  C[SiH2][C@H](C)[C@H](C)C(C)=O   Ea = 73.1 ± 0.6 kcal/mol, ΔE = -20.1 ± 0.6 kcal/mol  ([1,3] shift of a group)
  C=C=CC(C)[SiH2]C.CO   Ea = 80.9 ± 0.6 kcal/mol, ΔE = 33.2 ± 0.6 kcal/mol  (loss of methanol)
  C[SiH2][C@H](C)[C@@H]1CO[C@H]1C   Ea = 83.9 ± 0.6 kcal/mol, ΔE = 3.1 ± 0.6 kcal/mol
  C=[SiH2].CC/C=C(\C)OC   Ea = 98.2 ± 0.7 kcal/mol, ΔE = 51.5 ± 0.6 kcal/mol